Calculated reactions (gas phase, electronic energies; products apart; ±0.7 kcal/mol)

C#CO/[CH:1]=C\[CH2:2][S:3][CH:4](C)C → C#CO[CH2:1]C=[CH2:2].C[C:4](C)=[S:3] (fragmentation): broken C2–S3, C4–H5; formed C1–H5; barrier 45 kcal/mol, ΔE = 20 kcal/mol

C#CO/[CH:1]=[CH:2]\C[S:3]C(C)C → C#CO[CH2:1][C-:2]1C[S+:3]1C(C)C (rearrangement): broken C2–H4; formed C1–H4, C2–S3; barrier 74 kcal/mol, ΔE = 52 kcal/mol

C#CO/C=C\C[S:1][CH:2](C)[CH3:3] → C#CO/C=C\C[SH:1].C[CH:2]=[CH2:3] (loss of propene): broken S1–C2, C3–H4; formed S1–H4; barrier 75 kcal/mol, ΔE = 26 kcal/mol